Easiest reactions found, calculated (gas phase, electronic energies; reactants and products apart)

Start: CC(=O)OC=C=O.CCO

| product | barrier (kJ/mol) | reaction energy (kJ/mol) |
|---|---|---|
| CCO/C(O)=C/OC(C)=O | 116 ± 2 | -87 ± 2 |
| CCOC(C)=O.O=C=CO | 165 ± 2 | 10 ± 2 |
| C[C@@H](O)[C@@]1(C)OCC(=O)O1 | 192 ± 2 | -173 ± 2 |
| CC(=O)OCC(=O)CCO | 201 ± 2 | -155 ± 2 |
| CCC(OC(C)=O)C(=O)O | 221 ± 2 | -250 ± 2 |

---

Start: CCO.CS(=O)(=O)C=C=O

| product | barrier (kJ/mol) | reaction energy (kJ/mol) |
|---|---|---|
| CCO/C(O)=C/S(C)(=O)=O | 117 ± 3 | -71 ± 3 |
| CCOC(=O)CS(C)(=O)=O | 139 ± 3 | -169 ± 3 |
| CC(O)OS(C)(=O)=CC=O | 209 ± 3 | 39 ± 3 |
| CS(=O)(O)=CC(=O)CCO | 217 ± 3 | 17 ± 3 |

---

Start: CCO.O=C=COC(F)(F)F

| product | barrier (kJ/mol) | reaction energy (kJ/mol) |
|---|---|---|
| CCOC(=O)COC(F)(F)F | 97 ± 3 | -222 ± 3 |

---

Start: C=C=O.C=[O+][O-]

| product | barrier (kJ/mol) | reaction energy (kJ/mol) |
|---|---|---|
| C=C1OCOO1 | -11 ± 1 | -218 ± 1 |
| O=C1CCOO1 | 4 ± 1 | -339 ± 1 |
| O=C=CCOO | 13 ± 1 | -213 ± 1 |

---

Start: C=[O+][O-].O=C=CC1CC1

| product | barrier (kJ/mol) | reaction energy (kJ/mol) |
|---|---|---|
| C(=C1/OCOO1)/C1CC1 | -14 ± 2 | -223 ± 2 |
| C(=C1\OCOO1)/C1CC1 | -7 ± 2 | -224 ± 2 |
| O=C1OOCC1C1CC1 | 14 ± 2 | -348 ± 2 |
| O=C1COOC1C1CC1 | 36 ± 2 | -283 ± 2 |
| OOCOC#CC1CC1 | 79 ± 2 | -78 ± 2 |

---

Start: C=CC=C=O.O=CO

| product | barrier (kJ/mol) | reaction energy (kJ/mol) |
|---|---|---|
| O=C1C=CCC(O)O1 | 107 ± 1 | -129 ± 1 |
| CC(C=C=O)OC=O | 120 ± 1 | -60 ± 1 |
| O=C/C=C\CC(=O)O | 179 ± 1 | -108 ± 1 |
| C=CC#COC(O)O | 192 ± 2 | 130 ± 1 |
| O=C1C=CCOC1O | 196 ± 1 | -52 ± 1 |
| O=C/C=C/CC(=O)O | 293 ± 1 | -119 ± 1 |

---

Start: O=C=CCC(=O)O.O=CO

| product | barrier (kJ/mol) | reaction energy (kJ/mol) |
|---|---|---|
| O=C=CCC(O)(O)OC=O | 58 ± 2 | 8 ± 2 |
| O=C=CCC(=O)OC(O)O | 157 ± 2 | 3 ± 2 |

---

Start: NCC=C=O.O=CO

| product | barrier (kJ/mol) | reaction energy (kJ/mol) |
|---|---|---|
| NC/C=C(\O)OC=O | 45 ± 2 | -54 ± 2 |
| NCCC(=O)OC=O | 61 ± 2 | -105 ± 2 |
| NC[C@@H]1C(=O)O[C@@H]1O | 133 ± 2 | -95 ± 2 |
| O.O=C=CCNC=O | 163 ± 2 | -24 ± 2 |
| NCC(C=O)C(=O)O | 224 ± 2 | -117 ± 2 |